Calculated reactions (electronic energies, gas phase; relative to separate molecules; machine-learned potential)

Reactions of COC=C=CC=N
* CO/C=C1/C=CN1, activation energy 41 ± 1 kcal/mol
* C#CCOC.C#N, activation energy 48 ± 1 kcal/mol
* C#CCC=N.C=O, activation energy 58 ± 1 kcal/mol
* C/C(C=O)=C\C=N, activation energy 68 ± 1 kcal/mol
* C/C(C=O)=C/C=N, activation energy 74 ± 2 kcal/mol
* COC1C=CC=N1, activation energy 108 ± 1 kcal/mol

Reactions of C=C(N)/C(=C\N)OC
* CO/C(C=N)=C(/C)N, activation energy 38 ± 1 kcal/mol
* COC1=C(N)CC1N, activation energy 51 ± 1 kcal/mol
* C=C=C(C=N)OC.N, activation energy 55 ± 1 kcal/mol
* C=O.CC(N)=C=CN, activation energy 65 ± 1 kcal/mol
* COC1(CN)CC1=N, activation energy 67 ± 1 kcal/mol
* CO[C@@]1(C=N)C[C@H]1N, activation energy 74 ± 2 kcal/mol

Reactions of CS/C(C)=N/N.OC#CCO
* CSC(C)N(N)C(=C=O)CO, activation energy 30 ± 1 kcal/mol

Reactions of C=C1C[C@@H]2O[Si@]12C
* C=C1CC=[O+][Si-]1C, activation energy 2 ± 2 kcal/mol
* C=CC(=C)[Si](C)=O, activation energy 17 ± 2 kcal/mol